Calculated reactions (gas phase, no zero-point energy; relative to separate molecules; closed-shell steps only)

**CCOC(O)C(=S)CCl**

| product | barrier (kcal/mol) | kind |
|---|---|---|
| CC=O.O/C=C(\S)CCl | 41.4 ± 0.6 | loss of acetaldehyde |
| CCO.O=CC(=S)CCl | 50.0 ± 0.6 | loss of ethanol |
| CCOC(O)/C(S)=C\Cl | 59.3 ± 0.7 | [1,3] hydrogen shift |
| CCOC=O.S=CCCl | 73.7 ± 0.6 |  |

* * *

**C1CPON1**

| product | barrier (kcal/mol) | kind |
|---|---|---|
| ONCC=P | 75.8 ± 0.4 |  |
| C=P.C=[NH+][O-] | 87.4 ± 2.0 | retro-[3+2] cycloaddition |

* * *

**N#CO/N=C(\P)S**

| product | barrier (kcal/mol) | kind |
|---|---|---|
| N#CONC(P)=S | 33.9 ± 0.5 | [1,3] hydrogen shift |

* * *

**C=C1CC=C(C=N)C1(N)Cl**

| product | barrier (kcal/mol) | kind |
|---|---|---|
| C=C1CC=C(C=N)C1=N.Cl | 19.2 ± 0.7 | loss of hydrogen chloride |
| C=C1C=CC(C=N)=C1N.Cl | 24.5 ± 0.7 | loss of hydrogen chloride |
| CC1(Cl)C=CC(C=N)=C1N | 61.4 ± 0.7 |  |
| C[C@@]12CC=C(C=N)[C@]1(Cl)N2 | 73.5 ± 0.7 |  |
| C=C1CC[C@@]2(C=N)N[C@@]12Cl | 82.1 ± 0.7 |  |
| C=C1C[C@@H]2N[C@@]1(Cl)[C@@H]2C=N | 85.1 ± 2.2 |  |
| C=CC/C=C(/C=N)C(=N)Cl | 100.5 ± 0.7 |  |

* * *

**FC(F)(F)CO[SiH2]S**

| product | barrier (kcal/mol) | kind |
|---|---|---|
| FC(F)(F)C[OH+][SiH2][S-] | 39.6 ± 0.6 | [1,3] hydrogen shift |
| FC(F)(F)CO[SiH]=S.[H][H] | 47.2 ± 0.6 | loss of hydrogen |
| FC(F)CO[SiH](F)S | 74.7 ± 0.6 |  |
| O=CC(F)(F)F.[SiH3]S | 78.9 ± 0.6 |  |
| F.FC(F)=CO[SiH2]S | 79.0 ± 0.6 | loss of hydrogen fluoride |
| FC(F)(F)C1O[SiH2]1.S | 81.3 ± 0.6 | loss of hydrogen sulfide |

* * *

**CC(=O)NCO[SiH3]**

| product | barrier (kcal/mol) | kind |
|---|---|---|
| CC1NCO[SiH2]O1 | 41.0 ± 0.6 |  |
| C=NC(C)=O.O[SiH3] | 61.6 ± 0.5 |  |
| C=C(O)NCO[SiH3] | 70.3 ± 0.5 | [1,3] hydrogen shift |
| CC(=O)NC=O.[SiH4] | 71.6 ± 0.5 |  |
| C.O=C=NCO[SiH3] | 91.0 ± 0.5 | loss of methane |

* * *

**[SiH3][SiH2]OCc1ccc(Cl)cc1**

| product | barrier (kcal/mol) | kind |
|---|---|---|
| ClC1=CCC2=CC1[SiH2][SiH2]OC2 | 52.6 ± 0.8 |  |
| [SiH3][Si@@H]1OCC2=CCC(Cl)=C[C@@H]21 | 60.9 ± 0.8 |  |
| O[SiH2][SiH2]Cc1ccc(Cl)cc1 | 75.2 ± 0.8 |  |

* * *

**BrC1=CC=C=N1.N/C(F)=C(/N)S**

| product | barrier (kcal/mol) | kind |
|---|---|---|
| N/C(F)=C(\S)[NH2+]c1ccc(Br)[n-]1 | 1.6 ± 2.2 | addition |
| Brc1ccc[n-]1.N=C(S)C(=[NH2+])F | 5.0 ± 2.2 | hydrogen transfer between molecules |

* * *

**CC([SiH3])C(O)=C=C=O**

| product | barrier (kcal/mol) | kind |
|---|---|---|
| CC([SiH3])C(=O)C=C=O | 33.0 ± 0.6 | [1,3] hydrogen shift |
| CC=C=C=C=O.O[SiH3] | 48.5 ± 0.6 |  |
| C/C=C(\O)C#CO[SiH3] | 58.1 ± 0.6 | [1,5] shift of a group |
| C=C[SiH3].O=CC#CO | 73.8 ± 0.6 |  |
| C/C([SiH3])=C(\O)C#CO | 77.9 ± 0.6 | [1,5] hydrogen shift |
| CC[SiH3].O=C=C=C=O | 81.7 ± 0.6 |  |

* * *

**C[C@@H]1NCO[C@@H]1N**

| product | barrier (kcal/mol) | kind |
|---|---|---|
| CC(C=N)NCO | 52.5 ± 0.5 |  |
| C/C(=C/N)NCO | 60.5 ± 0.5 |  |
| CC(C=N)NC=O.[H][H] | 66.0 ± 0.5 | loss of hydrogen |
| C=N[C@@H](C)[C@@H](N)O | 68.0 ± 0.5 |  |
| C=CC(N)OCN | 73.7 ± 0.5 |  |
| CC1=NCOC1N.[H][H] | 103.3 ± 0.5 | loss of hydrogen |

* * *

**CC(=C=CF)CC(C)N**

| product | barrier (kcal/mol) | kind |
|---|---|---|
| C=C(C)/C=C/F.C=CN | 54.5 ± 0.7 |  |
| CC1=C[C@@H](F)N[C@@H](C)C1 | 60.8 ± 0.7 |  |
| C#CC(=C)CC(C)N.F | 66.3 ± 0.7 | loss of hydrogen fluoride |
| CC(C)=C=CF.CC=N | 76.6 ± 2.1 |  |

* * *

**CC(=O)C[SiH2]OCCF**

| product | barrier (kcal/mol) | kind |
|---|---|---|
| C=C(C)O[SiH2]OCCF | 25.1 ± 0.6 | [1,3] shift of a group |
| C/C(O)=C/[SiH2]OCCF | 61.7 ± 0.7 | [1,3] hydrogen shift |
| C=CO[SiH2]CC(C)=O.F | 67.6 ± 0.6 | loss of hydrogen fluoride |
| C=C(O)C[SiH2]OCCF | 69.2 ± 0.7 | [1,3] hydrogen shift |
| C=CF.CC(=O)C[SiH2]O | 71.2 ± 0.6 |  |